Computed reactions and their energies (gas phase, electronic energies; reactants and products apart; from a machine-learned potential, ±0.6 kcal/mol)

C#C[CH:1]([OH:2])[N:3](C)CC → C#C[CH:1]=[O:2].CC[NH:3]C (fragmentation): broken C1–N3, O2–H4; formed N3–H4; ΔE 16 kcal/mol

C#[C:1][CH:2](N(C)CC)[OH:3] → C#[CH:1].CCN(C)[CH:2]=[O:3] (loss of acetylene): broken C1–C2, O3–H4; formed C1–H4; ΔE -3 kcal/mol

CCN(C)[CH:2](C#[CH:1])[OH:3] → CCN(C)[CH:2]=C=[CH:1][OH:3] ([1,3] shift of a group): broken C2–O3; formed C1–O3; ΔE -4 kcal/mol

---

CC1SCN1[SH:3].OPC(Cl)[CH:2]=[CH2:1] → C[C@@H]1SCN1[S:3][CH2:1][CH2:2][C@H](Cl)PO (addition): broken S3–H4; formed C1–S3, C2–H4; ΔE -26 kcal/mol

CC1SCN1[SH:3].OPC(Cl)[CH:2]=[CH2:1] → C[C@H]1SCN1[S:3][CH2:1][CH2:2][C@H](Cl)PO (addition): broken S3–H4; formed C1–S3, C2–H4; ΔE -24 kcal/mol